Easiest reactions found, calculated (electronic energies, gas phase; products apart; from a machine-learned potential)

product, barrier, reaction energy (kJ/mol)

OC(F)/C=C(\F)CS
F.O=C/C=C(\F)CS	173 ± 2	30 ± 2  (loss of hydrogen fluoride)
O[C@H](F)C[C@]1(F)CS1	230 ± 2	-17 ± 2
O[C@H](F)C[C@@]1(F)CS1	232 ± 2	-20 ± 2
F.O/C=C/C(F)=C/S	263 ± 2	52 ± 2  (loss of hydrogen fluoride)
F.OC=C=C(F)CS	271 ± 2	138 ± 2  (loss of hydrogen fluoride)
C=C(F)CS.O=CF	340 ± 2	30 ± 2
CCB[C@H](O)[C@](F)(CC)OC
CC[BH-](C=[OH+])C(F)(CC)OC	137 ± 3	61 ± 3  ([1,2] shift of a group)
CCB[C@@H]1O[C@@]1(CC)OC.F	177 ± 3	100 ± 3  (loss of hydrogen fluoride)
CC[C@](F)(OC)[C@@H](O)B(C)C	230 ± 3	-63 ± 3
FC1CC=N1
C=C/N=C/F	120 ± 2	-40 ± 1  (ring opening)
[C-]#[N+]C(C)F	310 ± 2	-30 ± 2
F.[C-]#[N+]C=C	312 ± 2	33 ± 2  (loss of hydrogen fluoride)
CC(=O)CS
CC1(O)CS1	150 ± 1	38 ± 1
C/C(O)=C\S	270 ± 1	39 ± 1  ([1,3] hydrogen shift)
C.O=C1CS1	290 ± 1	103 ± 2  (loss of methane)
C=C(O)CS	294 ± 2	44 ± 1  ([1,3] hydrogen shift)
CC1(S)CO1	311 ± 2	106 ± 1
C=S.CC=O	321 ± 8	135 ± 1  (loss of acetaldehyde)
CC(C)=[O+][S-]	341 ± 9	172 ± 2